Lowest calculated barriers found (gas phase, no zero-point energy; relative to separate molecules; machine-learned potential, ±3 kJ/mol)

C=P.CC(C)CC(N)=O
- CPOC(=N)CC(C)C: barrier 70 kJ/mol   reaction energy -91 kJ/mol  (addition)
- CPO/C(N)=C\C(C)C: barrier 115 kJ/mol   reaction energy -36 kJ/mol  (addition)
- CC(C)CC(=N)OCP: barrier 131 kJ/mol   reaction energy -4 kJ/mol  (addition)
- CC(C)/C=C(/N)OCP: barrier 177 kJ/mol   reaction energy 61 kJ/mol  (addition)